Computed reactions, easiest found (gas phase, no zero-point energy; products apart; closed-shell steps only)

product, barrier, reaction energy (eV)

From CO[C@]1(C)[C@H](C)O[C@@H]1O
CO[C@@](C)(C=O)[C@H](C)O	1.86 ± 0.02	-0.30 ± 0.02
C[OH+][C-](C)C(C)OC=O	2.84 ± 0.02	2.30 ± 0.02


From C#C/C(CN)=N/OCS
C#C/C(CN)=N/O.C=S	2.05 ± 0.03	0.83 ± 0.03
C=C=C=NOCS.C=N	2.48 ± 0.03	1.59 ± 0.03
C#CC(CN)N=O.C=S	2.52 ± 0.03	1.60 ± 0.03
C#C/C(=C\N)N=O.CS	2.96 ± 0.03	0.58 ± 0.03


From BC1=CN(O)C(=C(C)C)N1C
BC1C(C)=NC(=C(C)C)N1O	3.22 ± 0.09	-0.35 ± 0.03


From C=C=CSC(F)SC
C#CC.CSC(F)=S	1.82 ± 0.02	0.39 ± 0.02
C=C[CH-]/[S+]=C(\F)SC	1.85 ± 0.02	0.71 ± 0.03
C=C=CSC.FC=S	2.55 ± 0.03	0.69 ± 0.03
C=C(C=S)C(F)SC	2.70 ± 0.09	-0.89 ± 0.02
C=C=CSC=S.CF	3.54 ± 0.03	0.77 ± 0.02
C=C1[CH-][SH+]C(F)SC1	3.72 ± 0.02	0.99 ± 0.03
C#CSC(F)SCC	4.15 ± 0.03	0.13 ± 0.02